Calculated reactions, lowest barriers found (gas phase, no zero-point energy; reactants and products apart; closed-shell steps only; machine-learned potential, ±0.8 kcal/mol)

C=C(F)C#N.COC12ON1P2
  C=C(F)C(=N)P1N2OC21OC   reaction energy -13 kcal/mol, activation energy 37 kcal/mol

---

CC(=N)SN=O.CCC(=S)CCl
  CCC([S-])(CCl)/[NH+]=C(/C)SN=O   reaction energy 6 kcal/mol, activation energy 17 kcal/mol
  CC/C(=C\Cl)SN(O)SC(C)=N   reaction energy -8 kcal/mol, activation energy 30 kcal/mol
  CCC(=S)C/N=C(/C)SN=O.Cl   reaction energy -1 kcal/mol, activation energy 55 kcal/mol

---

C=C(CC)N/C(=C/O)SCC
  C=C(CC)/N=C(/CO)SCC   reaction energy -3 kcal/mol, activation energy 63 kcal/mol
  CCSC(=C\O)/N=C(/C)CC   reaction energy -4 kcal/mol, activation energy 66 kcal/mol